Isomers by computed energy, kcal/mol (electronic energies, gas phase; best shapes found; ±0.8 kcal/mol)

| isomer | energy |
|---|---|
| CN(C)CNC(=O)CC(=O)OO | 0.0 |
| CN(C)CNC1(O)CC(=O)OO1 | 7.3 |
| CN(C)CNC(=O)/C=C(\O)OO | 13.7 |
| CN(C)C[NH2+]/C([O-])=C\C(=O)OO | 21.4 |